Loss of propene, calculated (gas phase, no zero-point energy; products apart; closed-shell steps only)

reaction energy, barrier in kcal/mol
- C=C(C)C(S)C(=O)C=N → C=CC.N=CC(=O)C=S: 30.3 ± 0.6, 58.5 ± 2.1
- C=C(F)CCCC → C=C(C)F.C=CC: 22.6 ± 0.5, 59.9 ± 0.5
- CC1=[BH-]C/1=[S+]\C(C)C → C=CC.CC1=[BH-]C1=[SH+]: 26.6 ± 0.6, 65.8 ± 0.6
- C=C(C)C(CNC)NC → C/N=C/CNC.C=CC: 17.5 ± 0.6, 103.2 ± 0.6
- CC1=[BH-]C/1=[S+]\C(C)C → C/C=[BH-]/C#[S+].C=CC: 39.7 ± 0.6, 70.3 ± 0.6
- C=C=C(C#N)OCCC → C=C=C(O)C#N.C=CC: 17.5 ± 0.6, 68.2 ± 0.6
- CCCCC(=S)NC → C=C(S)NC.C=CC: 42.4 ± 0.6, 63.7 ± 0.6
- C/C=C\C(N)=N/C(C)C → C=CC.CC(C)N=C=N: 22.8 ± 0.6, 79.8 ± 0.6
- C=C[C@@]1(CCC)[C@H](F)[C@H]1CO → C=CC.C=C[C@H]1[C@H](F)[C@H]1CO: 25.5 ± 0.8, 106.8 ± 0.8
- CC(C)N(C)/N=C/S → C/N=N/CS.C=CC: 21.4 ± 0.6, 55.1 ± 0.6
- C#CN(C(=C)OC)C(C)C → C#C/N=C(\C)OC.C=CC: 5.0 ± 0.7, 49.4 ± 0.8
- CCCCN=C=NC → C=CC.C=N/C=N/C: 29.8 ± 0.6, 61.7 ± 0.6